Calculated reactions, lowest barriers found (gas phase, no zero-point energy; products apart; closed-shell steps only; ±3 kJ/mol)

reaction, barrier, reaction energy (kJ/mol)
CC1=CCC=C(F)N1C -> CC1=C[CH-]C=C(F)[NH+]1C | 259 | 200
CC1=CCC=C(F)N1C -> CN1[C@@]2(C)CC=C[C@@]12F | 338 | 82
CC1=CCC=C(F)N1C -> C#CF.C=C/C(C)=N/C | 396 | 309